Lowest calculated barriers found (electronic energies, gas phase; reactants and products apart)

C=C/C=C/OC.CC(=C=O)c1ccncc1
* CO[C@H]1C=CCC(=O)[C@@]1(C)c1ccncc1, Ea = 21.2 ± 1.1 kcal/mol, ΔE = -39.0 ± 1.1 kcal/mol  ([4+2] cycloaddition)
* CO[C@H]1C=CC[C@](C)(c2ccncc2)C1=O, Ea = 30.9 ± 1.1 kcal/mol, ΔE = -38.4 ± 1.1 kcal/mol  ([4+2] cycloaddition)

C#[N+][O-].CC(=O)CCC=C=O
* CC1(CCC=C=O)OC=NO1, Ea = 15.7 ± 0.8 kcal/mol, ΔE = -34.7 ± 0.8 kcal/mol  ([3+2] cycloaddition)
* CC(=O)CC/C=C1\OC=NO1, Ea = 20.2 ± 0.8 kcal/mol, ΔE = -37.7 ± 0.8 kcal/mol  ([3+2] cycloaddition)
* C#N.CC(=O)CCC1OC1=O, Ea = 48.7 ± 0.8 kcal/mol, ΔE = -46.9 ± 0.8 kcal/mol
* CC(=O)CCC#CO/C=N\O, Ea = 51.8 ± 0.8 kcal/mol, ΔE = 9.0 ± 0.8 kcal/mol  (addition)
* C#[N+]O/C=C(\[O-])CCC(C)=O, Ea = 60.2 ± 0.8 kcal/mol, ΔE = 47.9 ± 0.8 kcal/mol

C[C@]1([C@@H](N)Br)CNO1
* C=N.CC(=O)C(N)Br, Ea = 39.7 ± 2.1 kcal/mol, ΔE = -32.2 ± 0.6 kcal/mol  (retro-[2+2] cycloaddition)
* C[C@@]1(Br)ONC[C@H]1N, Ea = 56.5 ± 0.6 kcal/mol, ΔE = -18.7 ± 0.6 kcal/mol
* C=C(CNO)C(N)Br, Ea = 62.8 ± 0.6 kcal/mol, ΔE = -7.0 ± 0.6 kcal/mol